Isomers, calculated energies in kcal/mol (gas phase, no zero-point energy; best shapes found; from a machine-learned potential)

| isomer | energy |
|---|---|
| O=P(O)(O)OC(CO)CCO | 0.0 |
| O=P(O)(O)OCC(O)CCO | 0.2 ± 0.8 |
| O=P([O-])(O)[OH+]CC(O)CCO | 28.2 ± 0.8 |

---

| isomer | energy |
|---|---|
| O/N=C1\CCON1 | 0.0 |
| ONC1=NOCC1 | 0.6 ± 0.5 |
| C/C=C(\N=O)NO | 21.2 ± 2.1 |
| ONC1=CC[OH+][N-]1 | 59.6 ± 0.5 |

---

| isomer | energy |
|---|---|
| N#CC1=C(CBr)C=CC1 | 0.0 |
| C=C1C=C(C#N)C1CBr | 30.9 ± 0.6 |
| C#CC(CBr)C(=C)C#N | 40.9 ± 0.6 |
| C=C=C=NC=C=CCBr | 82.8 ± 0.6 |

---

| isomer | energy |
|---|---|
| CC1=CCC(C)C=C1O | 0.0 |
| C=CC(C)C(=O)/C=C/C | 12.4 ± 0.4 |
| C=C/C(C)=C(O)\C=C\C | 17.5 ± 0.4 |